Loss of dimethylamine: 7 computed examples (gas phase, no zero-point energy; closed-shell steps only; machine-learned potential, ±3 kJ/mol)

barrier in kJ/mol
CN(C)C(CO)CCC(=O)O>>CNC.O=C(O)C/C=C\CO  282
CN(C)CCCO>>C=CCO.CNC  265
CN(C)C(CO)CCC(=O)O>>CNC.O=C(O)C/C=C/CO  283
CC(CO)N(C)C>>C=CCO.CNC  287
COC(CO)CN(C)C>>C=C(CO)OC.CNC  298
C=C(C)OC(=N)N(C)C>>C=C(C)OC#N.CNC  258
CN(C)C(CO)Cc1cccs1>>CNC.O/C=C/Cc1cccs1  298